Isomers by computed energy, kcal/mol (gas phase, no zero-point energy; best shapes found; machine-learned potential)

| isomer | energy |
|---|---|
| C[BH2-][S+]1CCC=C1CCC | 0.0 |
| BCC1(CCC)CCCS1 | 0.9 ± 0.7 |
| BC/C(=C\CCS)CCC | 15.2 ± 0.7 |
| BC/C(=C\CC)CCCS | 15.7 ± 0.7 |

---

| isomer | energy |
|---|---|
| C[C@@H]1CC(O)C[C@H]1C | 0.0 |
| CC(C)C(C)CC=O | 7.5 ± 0.3 |
| CC(C)C(C)/C=C/O | 15.1 ± 0.3 |
| CC(C)C(C)/C=C\O | 15.3 ± 0.3 |